Easiest reactions found, calculated (electronic energies, gas phase; reactants and products apart; closed-shell steps only; machine-learned potential, ±0.6 kcal/mol)

reactant: BC/C(=C/N=N/C)OC
product: B[C@@]1(OC)C[C@@H]1/N=N/C
barrier: 34.8 kcal/mol
reaction energy: 11.1 kcal/mol

reactant: BC/C(=C/N=N/C)OC
product: BCC(=O)/C=N\N(C)C
barrier: 56.4 kcal/mol
reaction energy: -10.4 kcal/mol

reactant: BC/C(=C/N=N/C)OC
product: BC/C(=C/NN=C)OC
barrier: 67.0 kcal/mol
reaction energy: 5.7 kcal/mol

---

reactant: C=C1NC1(C)Br.Fn1occso1
product: C[C@@]1(Br)N=C1C[C@H]1CSON(F)O1
barrier: 26.3 kcal/mol
reaction energy: -33.9 kcal/mol

---

reactant: C=C1CC(F)O1.CC1=C(S)SC1
product: C=C1CS[C@@]1(S)[C@@]1(C)C[C@H](F)O1
barrier: 37.5 kcal/mol
reaction energy: -26.3 kcal/mol

reactant: C=C1CC(F)O1.CC1=C(S)SC1
product: C[C@@H]1CS[C@@]1(S)CC1=C[C@H](F)O1
barrier: 42.8 kcal/mol
reaction energy: -13.5 kcal/mol

---

reactant: C=CCC(C#N)C=O
product: C=CCO/C=C/C#N
barrier: 42.8 kcal/mol
reaction energy: 11.5 kcal/mol

reactant: C=CCC(C#N)C=O
product: CC1CC(C#N)=CO1
barrier: 58.8 kcal/mol
reaction energy: -12.0 kcal/mol

reactant: C=CCC(C#N)C=O
product: N#C[C@@H]1C=CC[C@@H]1O
barrier: 60.6 kcal/mol
reaction energy: -11.6 kcal/mol

reactant: C=CCC(C#N)C=O
product: C=C.C=C(C#N)C=O
barrier: 63.1 kcal/mol
reaction energy: 23.0 kcal/mol

reactant: C=CCC(C#N)C=O
product: C[C@@H]1C[C@]1(C#N)C=O
barrier: 64.1 kcal/mol
reaction energy: -1.1 kcal/mol

reactant: C=CCC(C#N)C=O
product: N#CC1C=CCOC1
barrier: 67.4 kcal/mol
reaction energy: -3.6 kcal/mol

reactant: C=CCC(C#N)C=O
product: C[C@@H]1C[C@@H](C#N)C1=O
barrier: 74.5 kcal/mol
reaction energy: -6.1 kcal/mol

reactant: C=CCC(C#N)C=O
product: C=C/C=C/C#N.C=O
barrier: 75.4 kcal/mol
reaction energy: 22.0 kcal/mol

---

reactant: CC1=C=C(O)CC(=N)C1
product: CC1=CC(=O)CC(=N)C1
barrier: 21.8 kcal/mol
reaction energy: -50.8 kcal/mol

reactant: CC1=C=C(O)CC(=N)C1
product: C=C(N)CC(C)=C=C=O
barrier: 55.3 kcal/mol
reaction energy: -7.8 kcal/mol

---

reactant: CN(C)N[Si](C)(C)N
product: CN[Si](C)(N)N(C)C
barrier: 71.0 kcal/mol
reaction energy: -30.0 kcal/mol

reactant: CN(C)N[Si](C)(C)N
product: C=NC.C[Si](C)(N)N
barrier: 72.2 kcal/mol
reaction energy: -8.2 kcal/mol

reactant: CN(C)N[Si](C)(C)N
product: C.CN(C)/N=[Si](/C)N
barrier: 78.3 kcal/mol
reaction energy: 47.4 kcal/mol

reactant: CN(C)N[Si](C)(C)N
product: C.CN(C)N[Si](C)=N
barrier: 78.5 kcal/mol
reaction energy: 45.1 kcal/mol